Lowest calculated barriers found (gas phase, no zero-point energy; relative to separate molecules; closed-shell steps only)

Start: C=C/C=C\OC.C[Si](C)(C)Cl

| product | barrier (kJ/mol) | reaction energy (kJ/mol) |
|---|---|---|
| CO/C=C\C(C)C[Si](C)(C)Cl | 244 ± 9 | -72 ± 3 |